Loss of bromide: 6 computed examples (electronic energies, gas phase; products in contact; closed-shell steps only; machine-learned potential)

(reaction energy, barrier; kcal/mol)
CSC([O-])(O)CBr → CSC(=O)CO.[Br-]: -25.3 ± 0.6, 18.6 ± 0.6
ONC1=NN(Br)NCO1 → C=[NH+]/N=N\C(=O)NO.[Br-]: 14.6 ± 0.7, 24.6 ± 0.7
CC1=C(Br)NC(C)C=C1 → Cc1ccc(C)[nH+]c1.[Br-]: -17.0 ± 0.6, 50.2 ± 0.7
COC1=C(O)C(Br)CC1=O → C[O+]=C1C(=O)CCC1=O.[Br-]: 47.9 ± 2.1, 56.0 ± 2.1
CCCC(Br)(NC)OC → CCC/C(=N\C)[OH+]C.[Br-]: 49.9 ± 0.7, 59.5 ± 0.6
CC1=C(Br)NC(C)C=C1 → Cc1ccc[nH+]c1C.[Br-]: -16.2 ± 0.6, 63.7 ± 2.1